Loss of carbon dioxide, calculated (gas phase, electronic energies; products apart; closed-shell steps only; ±0.03 eV)

barrier, reaction energy in eV
NC(=O)OC(=O)CBr → NC(=O)CBr.O=C=O: 1.54, -0.55
C=C=C(Cl)C(C)C(=O)O → C=C/C(Cl)=C/C.O=C=O: 2.18, -1.02
C=CC(=C)C(=C)OC=O → C=C=C(C)C=C.O=C=O: 2.66, -0.46
C=C=C(Cl)C(C)C(=O)O → C=C=C(Cl)CC.O=C=O: 3.33, -0.29
CC/C=C(\CC(=O)O)SC → CC/C=C(\C)SC.O=C=O: 3.34, -0.23